Isomers, calculated energies in kJ/mol (gas phase, electronic energies; best shapes found; machine-learned potential, ±2 kJ/mol)

CC/C([NH+]=O)=C(\[O-])Br  0
CO/N=C(/C)C(=O)Br  32
C=C(NOC)C(=O)Br  71
CO/N=C1\CC1(O)Br  204

---

CC(=O)C(=N)NN  0
CC(=O)/C(N)=N\N  1
C=C(O)/C(N)=N\N  32
C/C(O)=C(\N)N=N  46
CC1(O)NN=C1N  65
CC1(O)N/C1=N/N  160